Reactions found by calculation (electronic energies, gas phase; relative to separate molecules; products apart, ions in contact; machine-learned potential)

COC(=O)C(C)(P)/C(=[N:1]\C)[NH2:2]>>COC(=O)C(C)(P)C([NH:1]C)=[NH:2]
broken N2–H3; formed N1–H3
activation energy 43.9 ± 0.8 kcal/mol; ΔE = -5.5 ± 0.8 kcal/mol

C/N=[C:1](/[NH2:2])[C:3](C)(P)C(=O)OC>>CN=[C:1]=[NH:2].COC(=O)[CH:3](C)P
broken C1–C3, N2–H4; formed C3–H4
activation energy 68.1 ± 0.8 kcal/mol; ΔE = 15.9 ± 0.8 kcal/mol

CSSN(C)[OH:1].NC[C:2](=O)[NH:3]O>>CSSN(C)[O:1][C:2]([O-])(CN)[NH2+:3]O
broken O1–H4; formed O1–C2, H4–N3
activation energy 32.6 ± 0.8 kcal/mol; ΔE = 3.9 ± 0.8 kcal/mol

CO[CH:1]1[C@H:2]2[NH:3][C@H:4]12>>CO/[CH:1]=[CH:2]\[CH:4]=[NH:3]
broken C1–C4, C2–N3
activation energy 30.1 ± 0.4 kcal/mol; ΔE = -50.9 ± 0.4 kcal/mol

COC1[C@H:1]2N[C@H:2]12>>COC1[CH:1]=[NH+][CH-:2]1
broken C1–C2
activation energy 42.2 ± 0.5 kcal/mol; ΔE = 9.2 ± 0.4 kcal/mol

CS[B:3](C)[CH3:4].FC1([C:2]#[CH:1])CN1>>CS[B:3](C)/[C:2](C1(F)CN1)=[CH:1]/[CH3:4]
broken B3–C4; formed C1–C4, C2–B3
activation energy 48.2 ± 0.8 kcal/mol; ΔE = -41.7 ± 0.8 kcal/mol

CC1=C([NH2:2])C1=S.NC(NO)=[CH2:1]>>CC1=C([S-])C1=[NH:2].N/C(=[NH+]\O)[CH3:1]
broken N2–H3; formed C1–H3
activation energy 17.6 ± 0.8 kcal/mol; ΔE = 6.0 ± 0.8 kcal/mol

CS[CH2:2][C+:1](C)C>>C/[S+]=[CH:2]/[CH:1](C)C
broken C2–H3; formed C1–H3
activation energy 2.1 ± 0.4 kcal/mol; ΔE = -18.0 ± 0.4 kcal/mol